Substituent effects on [R]C(C)=O with cyclopentadiene ([4+2] cycloaddition), calculated (gas phase, no zero-point energy; relative to separate molecules; lowest routes found; ±1.7 kJ/mol)

R = ethyl: C1=CCC=C1.CCC(C)=O → CC[C@@]1(C)O[C@@H]2C=C[C@H]1C2

barrier, reaction energy (kJ/mol)
R = methoxy, 156, 35
R = ethyl, 120, -16
R = methoxycarbonyl, 78, -43
R = methylsulfinyl, 74, -40
R = hydroxymethyl, 104, -20